Calculated reactions (gas phase, no zero-point energy; ±0.4 kcal/mol)

**CN(C)C[SiH3]**

| product | barrier (kcal/mol) |
|---|---|
| C[NH+](C)C[SiH2-] | 49.9 |
| C=NC.C[SiH3] | 63.0 |
| C[SiH2]N(C)C | 70.8 |
| CN1C[SiH2]C1.[H][H] | 85.2 |